Isomers by computed energy, kJ/mol (gas phase, electronic energies; best shapes found; ±3 kJ/mol)

CCC1=C(C)OCC/C1=C\F < C=C/C(=C\F)C(CC)C(C)=O < C=C=C(CC)/C(=C/F)CCO < CCC1=C2CCO[C@@]1(C)[C@H]2F
0, 19, 137, 230

C[C@@H](Br)[C@@]1(F)S[C@H]1Cl < C[C@@H](Br)[C@@]1(F)S[C@@H]1Cl < C/C(Br)=C(\F)C(S)Cl < CC(S)(Br)/C(F)=C\Cl
0, 6, 25, 41